Hydrogen shift, calculated (gas phase, electronic energies; closed-shell steps only; ±0.6 kcal/mol)

(barrier; kcal/mol)
C=C1NNCP(OS)S1 → C=C1[NH2+]N[CH-]P(OS)S1: 63.5
CN1O[C@]2(Cl)C[C@H]1C2 → C[NH+]1OC2(Cl)[CH-]C1C2: 72.1
[SiH3][C@@]12CCNC[C@@H]1CC2 → [SiH3]C12CC[NH2+]C[C-]1CC2: 76.9
OC1CC(F)=NN1 → OC1C=C(F)[N-][NH2+]1: 58.0
CSc1ccc(N)cc1C → CSC1=CCC(=N)C=C1C: 80.2
CC[C@@]1(C)OCNC[C@@H]1Cl → CCC1(C)OC[NH2+]C[C-]1Cl: 76.3
C=CC1NSC=C1Br → C=C[C@@H]1N=[S+][CH-][C@H]1Br: 56.4
CCC1C=NNC1 → CCC1=C[N-][NH2+]C1: 59.6
CN1C(=N)CSCC1O → C[NH+]1C([NH-])=CSCC1O: 77.8
C[C@@H]1C[C@@](C)(F)C(=S)CNN1 → C[C@@H]1C[C@@](C)(F)C([S-])=CN[NH2+]1: 55.6
Cc1n[nH][nH]c1=N → CC1N=[NH+][N-]C1=N: 62.6
CCC1N=CC=NN1 → CC[C-]1N=CCN=[NH+]1: 37.4